Easiest reactions found, calculated (gas phase, electronic energies; reactants and products apart; ±0.8 kcal/mol)

Brc1ncon1.CC(N)CS
- Br.CC(N)CSc1ncon1: barrier 38.8 kcal/mol; ΔE = -8.9 kcal/mol
- C[C@@H](CS)N[C@@H]1NC(Br)=NO1: barrier 40.4 kcal/mol; ΔE = 0.5 kcal/mol
- C[C@@H](N)CS[C@@H]1NC(Br)=NO1: barrier 41.0 kcal/mol; ΔE = 5.1 kcal/mol
- C[C@@H](N)[C@H](S)[C@H]1N=C(Br)NO1: barrier 74.9 kcal/mol; ΔE = 2.1 kcal/mol